Isomers, calculated energies in kcal/mol (gas phase, electronic energies; best shapes found; from a machine-learned potential, ±0.6 kcal/mol)

| isomer | energy |
|---|---|
| CN1C=CCCC1(N)F | 0.0 |
| C/N=C/CCCC(=N)F | 9.4 |
| CN/C=C\CCC(=N)F | 16.8 |

| isomer | energy |
|---|---|
| CN(C=N)CC=O | 0.0 |
| CN1C=NOCC1 | 30.9 |
| CN1[C]NOCC1 | 55.1 |
| C=CN(C)CN=O | 57.5 |
| CN1C=N[OH+][CH-]C1 | 103.8 |

| isomer | energy |
|---|---|
| C/N=C(\C)C(C)(O)C(=O)Cl | 0.0 |
| CN[C@@]1(C)O[C@]1(C)C(=O)Cl | 17.0 |
| C=N[C@@]1(C)[C@](C)(O)[C@]1(O)Cl | 32.7 |

| isomer | energy |
|---|---|
| CC1CC(=O)SCO1 | 0.0 |
| C=CCC(=O)SCO | 10.2 |
| CC(CC=O)OC=S | 12.7 |
| CC1C=C(O)SCO1 | 15.5 |
| CC(C=C=O)OCS | 25.9 |

| isomer | energy |
|---|---|
| CN1C=N[C@@H](F)[C@H]1Cl | 0.0 |
| CN1[C@H](Cl)C=N[C@@H]1F | 1.8 |
| C/N=C/C(Cl)/N=C\F | 17.0 |

| isomer | energy |
|---|---|
| C/C(=N/O)C1CC(=O)N=N1 | 0.0 |
| CC1=NO[C@@]2(O)C[C@@H]1N=N2 | 1.7 |
| CC1=NOC(=O)N=NC1C | 11.8 |
| C=C1NO[C@@]2(O)C[C@@H]1N=N2 | 16.2 |
| C[C@@]1(N=O)[C@@H]2CC(O)=NN21 | 31.2 |

| isomer | energy |
|---|---|
| CC(C)=C1S[C@@H]2SP2[Si@]1(C)P | 0.0 |
| CC(C)=C1SC(=S)P[Si]1(C)P | 10.2 |
| CC(C)=C1SC(S)=P[Si]1(C)P | 10.9 |
| CC(C)=C(S)[Si](C)(P)P=C=S | 23.5 |
| C=C(C)[C@@]12S[C@]1(S)P[Si@@]2(C)P | 32.2 |
| CC(C)=C(SC(P)=S)[Si](C)=P | 43.9 |
| C/[Si](P)=C1\SC(=P)SC1(C)C | 45.2 |

| isomer | energy |
|---|---|
| OCC1C=C[CH+]C=C1Br | 0.0 |
| OCC1=C[CH+]C=CC1Br | 2.9 |
| [OH+]=CC1C=CCC=C1Br | 12.4 |

| isomer | energy |
|---|---|
| CC/C(CCl)=C(\C)C=O | 0.0 |
| CC/C(CCl)=C(/C)C=O | 0.0 |
| CCC1(CCl)OC=C1C | 19.8 |

| isomer | energy |
|---|---|
| CC1(C)C[BH-]2[OH+]C2(C)C1Cl | 0.0 |
| C=C(C)[C@@H](Cl)[C@](C)(O)BC | 11.8 |
| C=C(C)C(Cl)[BH-](C)C(C)=[OH+] | 18.9 |